Easiest reactions found, calculated (electronic energies, gas phase; relative to the pair in contact; products in contact; ±3 kJ/mol)

reactant: COS(C)(=O)=O.O=N[O-]
product: CON=O.CS(=O)(=O)[O-]
barrier: 70 kJ/mol
reaction energy: -58 kJ/mol

reactant: COS(C)(=O)=O.O=N[O-]
product: CON=O.COS(=O)[O-]
barrier: 148 kJ/mol
reaction energy: 41 kJ/mol

reactant: COS(C)(=O)=O.O=N[O-]
product: CS(=O)(=O)OCN=O.[OH-]
barrier: 271 kJ/mol
reaction energy: 141 kJ/mol

reactant: COS(C)(=O)=O.O=N[O-]
product: COON=O.CS(=O)[O-]
barrier: 359 kJ/mol
reaction energy: 321 kJ/mol

reactant: CS(=O)(=O)OCCN.[O-]O
product: C=S(=O)([O-])OCCN.OO
barrier: 22 kJ/mol
reaction energy: -9 kJ/mol

reactant: C=C[O-].COS(C)(=O)=O
product: C=CO.C=S(=O)([O-])OC
barrier: 18 kJ/mol
reaction energy: 9 kJ/mol

reactant: C=C[O-].COS(C)(=O)=O
product: C=COC.CS(=O)(=O)[O-]
barrier: 35 kJ/mol
reaction energy: -138 kJ/mol

reactant: C=C[O-].COS(C)(=O)=O
product: C=S(=O)([O-])OC.CC=O
barrier: 65 kJ/mol
reaction energy: 8 kJ/mol

reactant: CS(=O)(=O)OCc1cccs1.C[O-]
product: CO.CS(=O)(=O)OCc1[c-]ccs1
barrier: 36 kJ/mol
reaction energy: 32 kJ/mol

reactant: CS(=O)(=O)OCc1cccs1.C[O-]
product: COCc1cccs1.CS(=O)(=O)[O-]
barrier: 78 kJ/mol
reaction energy: -186 kJ/mol

reactant: CS(=O)(=O)OCc1cccs1.C[O-]
product: C=C1SC=CC1OC.CS(=O)(=O)[O-]
barrier: 94 kJ/mol
reaction energy: -96 kJ/mol

reactant: CS(=O)(=O)OCc1cccs1.C[O-]
product: COC1(COS(C)(=O)=O)C=C[CH-]S1
barrier: 98 kJ/mol
reaction energy: 85 kJ/mol